Computed reactions and their energies (gas phase, no zero-point energy; reactants and products apart; closed-shell steps only; ±0.7 kcal/mol)

{
 "reactant": "CCC#CC1=C(C)CCS1",
 "reactions_kcal_mol": [
  {
   "product": "C=C1CCSC1=C=CCC",
   "reaction_energy": 4.5,
   "type": "[1,5] hydrogen shift"
  },
  {
   "product": "CCC#CC(=S)C1(C)CC1",
   "reaction_energy": 23.1,
   "type": "[1,3] shift of a group"
  },
  {
   "product": "CCC#C[C@]12C[C@H]1CCS2",
   "reaction_energy": 14.0
  }
 ]
}
{
 "reactant": "CC(C)(C)NC(F)Cl",
 "reactions_kcal_mol": [
  {
   "product": "CC(C)(C)/N=C/F.Cl",
   "reaction_energy": 13.1,
   "type": "loss of hydrogen chloride"
  },
  {
   "product": "CC(C)(C)/N=C/Cl.F",
   "reaction_energy": 12.4,
   "type": "loss of hydrogen fluoride"
  },
  {
   "product": "C=C(C)C.NC(F)Cl",
   "reaction_energy": 18.1
  }
 ]
}
{
 "reactant": "C=CC(Cl)CN.NSSCNO",
 "reactions_kcal_mol": [
  {
   "product": "C[C@H]([C@@H](Cl)CN)N(O)CSSN",
   "reaction_energy": -23.0,
   "type": "addition"
  }
 ]
}
{
 "reactant": "CC1OC=CO1.NC#CC(=O)S",
 "reactions_kcal_mol": [
  {
   "product": "CC1(/C(=C\\N)C(=O)S)OC=CO1",
   "reaction_energy": -48.6,
   "type": "addition"
  },
  {
   "product": "CC1(C(N)=C=C(O)S)OC=CO1",
   "reaction_energy": -12.6,
   "type": "addition"
  }
 ]
}
{
 "reactant": "C/N=C(/C)C(C)(O)N(C)N",
 "reactions_kcal_mol": [
  {
   "product": "C=C(NC)C(C)(O)N(C)N",
   "reaction_energy": -4.1,
   "type": "[1,3] hydrogen shift"
  }
 ]
}
{
 "reactant": "O=C1[C@H]2CO[C@]1(CF)CO2",
 "reactions_kcal_mol": [
  {
   "product": "O=C1/C(=C/F)COC1CO",
   "reaction_energy": -7.9
  },
  {
   "product": "O=C1C[C@@]2(F)CO[C@@H]1CO2",
   "reaction_energy": -20.3
  },
  {
   "product": "O=C1C[C@@H]2OC[C@@]1(CF)O2",
   "reaction_energy": -15.9
  },
  {
   "product": "OC1=C2COC1(CF)CO2",
   "reaction_energy": 70.6,
   "type": "[1,3] hydrogen shift"
  }
 ]
}
{
 "reactant": "CCC(C)(O)/C(C)=N/N",
 "reactions_kcal_mol": [
  {
   "product": "C/C=C(C)/C(C)=N/N.O",
   "reaction_energy": 14.4,
   "type": "loss of water"
  },
  {
   "product": "C/C=N\\N.CCC(C)=O",
   "reaction_energy": 15.5
  },
  {
   "product": "CC.CC(=O)/C(C)=N/N",
   "reaction_energy": 8.9,
   "type": "loss of ethane"
  },
  {
   "product": "C.CCC(=O)/C(C)=N/N",
   "reaction_energy": 6.7,
   "type": "loss of methane"
  }
 ]
}
{
 "reactant": "CONC(C)(O)OF",
 "reactions_kcal_mol": [
  {
   "product": "CONOC(C)=O.F",
   "reaction_energy": -52.6,
   "type": "loss of hydrogen fluoride"
  },
  {
   "product": "CONC(O)(F)OC",
   "reaction_energy": -75.1
  },
  {
   "product": "C=C(O)NOC.OF",
   "reaction_energy": 28.6
  },
  {
   "product": "C=O.CC(N)(O)OF",
   "reaction_energy": -23.3,
   "type": "loss of formaldehyde"
  }
 ]
}